Calculated start, saddle point and product (gas phase, electronic energies; ±0.6 kcal/mol)

OC=C=NN(Br)OCl → Cl.N#CC=O.O=NBr

10
reactant, positions in Å
O -2.1 0.6 -1.2
C -0.9 1.1 -0.8
C 0.2 0.4 -0.6
N 1.2 -0.2 -0.6
N 1.5 -1.0 0.5
Br 3.3 -0.5 1.0
O 0.7 -0.5 1.7
Cl -0.6 -1.5 1.7
H -2.0 -0.3 -1.3
H -0.9 2.2 -0.6

10
transition state, 5.3 kcal/mol above the reactant
O -2.1 0.5 -1.5
C -1.0 1.1 -0.9
C 0.1 0.5 -0.6
N 1.3 0.0 -0.5
N 1.5 -0.7 0.7
Br 3.3 -0.9 1.1
O 0.7 -0.4 1.7
Cl -0.5 -1.7 2.2
H -1.9 -0.4 -1.7
H -1.2 2.1 -0.7

10
product, -83.0 kcal/mol relative to the reactant
O -2.4 0.3 -1.2
C -1.6 1.1 -1.5
C -0.2 1.1 -0.9
N 0.8 1.2 -0.4
N 2.8 -0.2 1.6
Br 4.1 -1.8 1.1
O 1.8 -0.5 2.1
Cl -1.3 -1.8 1.1
H -1.9 -1.1 0.3
H -1.7 1.8 -2.4

Bond lengths, start to saddle to product (Å; atoms in order): O1-H9 0.96, 0.96, 2.07; N4-N5 1.43, 1.43, 3.18; O7-Cl8 1.70, 1.92, 3.46; Cl8-H9 3.61, 4.38, 1.28


C=CC(F)=C=C(F)PN → C/C=C(/F)C1=P(N)=C1F

15
reactant, positions in Å
C -0.3 -2.1 1.2
C 0.9 -1.9 0.6
C 1.0 -1.0 -0.5
F 2.3 -1.1 -1.1
C 0.1 -0.2 -1.1
C -0.7 0.7 -1.4
F -1.7 0.4 -2.4
P -0.8 2.4 -0.9
N 0.2 2.4 0.5
H -0.4 -2.7 2.1
H -1.2 -1.7 0.8
H 1.8 -2.3 1.0
H -2.1 2.2 -0.2
H 1.1 2.8 0.3
H 0.2 1.6 1.1

15
transition state, 32.4 kcal/mol above the reactant
C -0.9 -0.9 1.2
C 0.4 -1.2 1.0
C 0.9 -1.2 -0.3
F 2.2 -1.3 -0.5
C 0.1 -0.8 -1.4
C -0.6 0.3 -1.7
F -1.4 0.4 -2.8
P -0.8 1.6 -0.4
N 0.9 1.7 -0.0
H -1.3 -0.8 2.2
H -1.7 -1.2 0.5
H 1.1 -1.3 1.8
H -1.1 0.4 0.7
H 1.1 2.5 0.6
H 1.6 1.4 -0.7

15
product, -10.0 kcal/mol relative to the reactant
C -0.6 -0.9 1.8
C 0.1 -1.7 0.8
C 0.4 -1.4 -0.5
F 1.0 -2.2 -1.3
C -0.0 -0.1 -1.1
C 0.1 0.6 -2.2
F 0.7 0.5 -3.4
P -0.8 1.5 -1.0
N 0.3 2.6 -0.3
H -0.0 -0.7 2.7
H -1.5 -1.5 2.2
H 0.5 -2.7 1.1
H -1.0 -0.0 1.4
H 0.0 3.2 0.4
H 1.3 2.4 -0.3

Bond lengths, start to saddle to product (Å; atoms in order): P8-H13 1.41, 1.68, 2.86; C1-H13 4.91, 1.39, 1.09; C5-P8 2.82, 2.69, 1.84